Computed reactions, easiest found (gas phase, electronic energies; ±0.6 kcal/mol)

{"reactant": "C/C=C1\\C(Br)=CC1C", "reactions_kcal_mol": [{"product": "CC=C=C(Br)/C=C/C", "barrier": 39.0, "reaction_energy": 3.8, "type": "ring opening"}]}